Loss of hydrogen cyanide, calculated barrier and reaction energy (gas phase, electronic energies; products apart; closed-shell steps only; ±0.7 kcal/mol)

barrier, reaction energy in kcal/mol
C=NC(C)(N)C#CBr → C#N.CC(N)=C=CBr: 35.5, -7.3
C=NNCSC(=C)N(C)C → C#N.C=C(SCN)N(C)C: 66.8, -10.9
C=NC1(F)C=C(Cl)[SiH2]CS1 → C#N.FC1=CC(Cl)[SiH2]CS1: 49.6, +6.7
CCCC(C)(Cl)C(=O)NC=N → C#N.CCCC(C)(Cl)C(=N)O: 37.2, +21.1
C=C=NC(C)C#N → C#C/N=C\C.C#N: 78.6, +35.5
C=NC(O)C(=C)C(=O)F → C#N.C/C(=C\O)C(=O)F: 42.1, -3.5